Calculated reaction path (gas phase, no zero-point energy; ±1.4 kcal/mol)

O=NC#C/N=C1\C=CNC1 → O=NC=C=NC1=C=CNC1 ([1,5] hydrogen shift)

Start (Å)
O -1.07 -3.32 -3.41
N -1.91 -3.06 -2.55
C -1.55 -2.09 -1.65
C -1.50 -1.29 -0.73
N -1.45 -0.41 0.26
C -0.31 0.20 0.44
C 0.94 0.11 -0.23
C 1.81 0.94 0.41
N 1.26 1.54 1.50
C -0.16 1.22 1.55
H 1.17 -0.53 -1.07
H 2.84 1.14 0.16
H 1.62 2.41 1.87
H -0.45 0.80 2.51
H -0.78 2.09 1.34

Saddle point (Å), 61.1 kcal/mol above the start
O -0.42 -2.66 -3.45
N -1.33 -2.44 -2.65
C -0.94 -1.95 -1.41
C -1.61 -1.33 -0.47
N -1.57 -0.57 0.51
C -0.38 0.17 0.54
C 0.75 -0.10 -0.20
C 1.67 0.82 0.32
N 1.18 1.64 1.25
C -0.21 1.30 1.50
H 0.15 -1.58 -1.08
H 2.71 0.93 0.05
H 1.67 2.40 1.69
H -0.36 1.01 2.54
H -0.87 2.13 1.26

Product (Å), 33.0 kcal/mol from the start
O -2.25 -3.00 -3.24
N -2.05 -2.16 -2.38
C -1.03 -2.51 -1.48
C -0.76 -1.63 -0.52
N -0.64 -0.86 0.40
C 0.29 0.18 0.53
C 1.60 0.16 0.13
C 2.01 1.45 0.62
N 1.10 2.13 1.30
C -0.14 1.39 1.31
H -0.49 -3.44 -1.59
H 2.98 1.91 0.48
H 1.21 3.06 1.67
H -0.43 1.12 2.33
H -0.94 1.97 0.85

Bond lengths, start to saddle to product (Å; atoms in order): C7–H11 1.08, 1.82, 4.51; C3–H11 3.19, 1.20, 1.08


O=C(CCBr)C(=S)Cl → [O-]/C(=C\CBr)C(=[SH+])Cl ([1,4] hydrogen shift)

Start (Å)
O -1.36 1.09 -0.49
C -0.92 0.06 -0.05
C 0.56 -0.21 0.06
C 1.35 0.96 -0.48
Br 3.26 0.64 -0.26
C -1.86 -1.03 0.43
S -1.39 -2.53 0.79
Cl -3.50 -0.50 0.53
H 0.81 -1.13 -0.46
H 0.81 -0.39 1.11
H 1.19 1.11 -1.54
H 1.14 1.89 0.04

Saddle point (Å), 54.0 kcal/mol above the start
O -1.42 0.99 -1.07
C -0.92 0.20 -0.26
C 0.41 0.15 0.25
C 1.42 1.05 -0.35
Br 3.12 0.10 -0.55
C -1.74 -0.95 0.26
S -0.96 -2.38 0.58
Cl -3.40 -0.78 0.41
H 0.22 -1.57 0.21
H 0.56 -0.14 1.29
H 1.12 1.37 -1.34
H 1.66 1.91 0.26

Product (Å), 43.3 kcal/mol from the start
O -1.14 0.64 -1.48
C -0.74 -0.01 -0.51
C 0.44 0.27 0.25
C 1.27 1.41 -0.12
Br 2.81 0.70 -1.12
C -1.58 -1.02 0.13
S -1.10 -2.43 0.99
Cl -3.25 -0.92 -0.12
H 0.20 -2.36 0.66
H 0.71 -0.34 1.10
H 0.75 2.07 -0.81
H 1.70 1.94 0.72

Bond lengths, start to saddle to product (Å; atoms in order): C3–H9 1.09, 1.73, 2.67; S7–H9 2.90, 1.48, 1.34